Calculated relative energies of isomers, eV (gas phase, electronic energies; best shapes found; from a machine-learned potential, ±0.03 eV)

| isomer | energy |
|---|---|
| C=C(CN)/N=C(/C)C=N | 0.00 |
| CC1=NC(C)(CN)N[C]1 | 0.31 |
| CC(=C=N)/N=C(\C)CN | 0.34 |
| C=C(CN)N1C(=N)C1C | 0.88 |
| C/C(CN)=N\C1(C)C=N1 | 0.92 |
| CC(=C=N)NC1(C)CN1 | 1.10 |
| C=C(C#[NH+])[N-]C(C)CN | 2.28 |

| isomer | energy |
|---|---|
| O=C1C[C@@H]1[C@H]1C=NCO1 | 0.00 |
| C=NCC(=O)C1CC1=O | 0.04 |
| O=C1CNCOC2=C1C2 | 0.49 |
| C=[NH+]/C=C(/[O-])C1CC1=O | 0.72 |
| C=NC/C(O)=C1\CC1=O | 0.74 |

| isomer | energy |
|---|---|
| C=NCNC(=N)COC | 0.00 |
| COCC1=NN(C)CN1 | 0.36 |
| CO/C=C1\NCN(C)N1 | 1.09 |
| COCC1=N[NH+](C)C[N-]1 | 1.31 |

| isomer | energy |
|---|---|
| C/C=C/SC(C)=S | 0.00 |
| C=CCSC(C)=S | 0.07 |
| C=CCC1(C)SS1 | 0.12 |
| CC(=S)CCC=S | 0.31 |
| CC(=S)SC1CC1 | 0.33 |
| C=C(S)SC1CC1 | 0.81 |
| C[C]SSC1CC1 | 2.22 |